[1,6] hydrogen shift, calculated (gas phase, no zero-point energy; closed-shell steps only; from a machine-learned potential, ±3 kJ/mol)

barrier, reaction energy in kJ/mol
C=CN(C)CC(C)O → C/C=[N+](\C)CC(C)[O-]: 218, 168
CCC#CN(C)/C=C\N → CC/C=[C-]/[N+](C)=C\C=N: 127, 78
C/C(S)=C(\CF)SN=N → C/C([S-])=C(\CF)SN=[NH2+]: 107, 100
CC1=NC(=N)OC(C)N1C → C=[N+]1[C-](C)N=C(N)OC1C: 387, 133